Calculated barriers (gas phase, electronic energies; relative to separate molecules; closed-shell steps only; machine-learned potential)

CC(CN)C(=S)COC=O

| product | barrier (eV) |
|---|---|
| CC(CNC=O)C(=S)CO | 1.96 ± 0.03 |
| C[C@@H](CN)C1=CO[C@H](O)S1 | 1.98 ± 0.03 |
| C=C(SOC=O)C(C)CN | 2.31 ± 0.03 |
| CC(CN)/C(S)=C\OC=O | 2.56 ± 0.03 |
| C[C@@H]1CNS[C@@H]1COC=O | 2.95 ± 0.03 |
| CC(CN)C(=S)CO.[C-]#[O+] | 3.18 ± 0.03 |
| C/C(CN)=C1\COCOS1 | 3.31 ± 0.03 |
| C=N.CCC(=S)COC=O | 4.34 ± 0.03 |

F[B-](F)(F)[S+]1CC1c1ccco1

| product | barrier (eV) |
|---|---|
| FB(F)F.S=CCc1ccco1 | 1.71 ± 0.04 |
| FCC(SB(F)F)c1ccco1 | 2.26 ± 0.04 |
| C=C(S)c1ccco1.FB(F)F | 2.72 ± 0.09 |

CSC1(C)COCNO1

| product | barrier (eV) |
|---|---|
| CSC(C)(O)COC=N | 2.63 ± 0.09 |
| C=NOC(C)(CO)SC | 2.89 ± 0.03 |

C=CNNC=C.OC1=CCS[C]1

| product | barrier (eV) |
|---|---|
| C=CNN[C@@H]1C[C@@]12SCC=C2O | 0.47 ± 0.04 |
| C=CNN(C=C)C1SCC=C1O | 0.51 ± 0.04 |

CCC1CC(=S)OCO1

| product | barrier (eV) |
|---|---|
| CCC1CC(=O)SCO1 | 2.34 ± 0.03 |
| CCC1C=C(S)OCO1 | 2.50 ± 0.03 |
| C=CCC.C=O.O=C=S | 2.70 ± 0.03 |
| C=C(S)OCO/C=C\C | 2.72 ± 0.03 |
| CCC(CC=S)OC=O | 2.78 ± 0.03 |
| CC/C=C/C(=S)OCO | 2.95 ± 0.03 |
| CCC(C=C=S)OCO | 3.34 ± 0.03 |

C=C(SC)C(=O)/C(C)=C/C

| product | barrier (eV) |
|---|---|
| C/[S+]=C1/CC(C)C(C)=C1[O-] | 1.32 ± 0.03 |